[4+2] cycloaddition: 12 computed examples (gas phase, no zero-point energy; relative to separate molecules)

barrier, reaction energy in kcal/mol
- C#CN=C=C=S.C=CN(C)OC → CON(C)C1C=C=NC(=C=S)C1: 6 ± 2, -41 ± 2
- N=C(N)CN.N=C/C=C(/S)Cl → NC[C@@]1(N)NC=C[C@](S)(Cl)N1: 21 ± 1, -25 ± 1
- C/C=C/C#CS.C=CSN1CS1 → C[C@@H]1C=C=C(S)[C@H](SN2CS2)C1: 24 ± 1, -19 ± 1
- CO/N=C(\C)Br.O=C=NC1=CC1 → CON1C(=O)N=C2C[C@@H]2[C@]1(C)Br: 24 ± 1, -30 ± 1
- C/N=C/C#CN.OC1C=C1CF → CN1C=C=C(N)[C@@H]2[C@@H](O)[C@@]21CF: 25 ± 1, -45 ± 1
- C=C(F)N=O.NC#CC#CF → NC1=C=C=C(F)C(F)(N=O)C1: 26 ± 1, -27 ± 1
- C#COB(C)O.CC#CC(O)=S → CB(O)OC1=CC(C)=C=C(O)S1: 27 ± 1, -41 ± 1
- C#CC(=C)CC.C/C=N/C(=O)F → CCC1=C=CC(C)N(C(=O)F)C1: 28 ± 1, -18 ± 1
- C#C/C(P)=C\C.CCONC#N → CCONC1=NC(C)C(P)=C=C1: 31 ± 1, -10 ± 1
- C/C(O)=C/C=N.FCCC#CCl → CC1(O)C=CNC(Cl)=C1CCF: 33 ± 1, -50 ± 1
- C=C1OC=C1Br.NCS/C=C\F → NCS[C@@H]1[C@H](F)CC2=C(Br)[C@H]1O2: 34 ± 1, -8 ± 1
- NC(=S)C(=O)O.S=c1occs1 → NC1=C(O)O[C@@H]2SC(=S)O[C@@H]2S1: 34 ± 1, 9 ± 1